Calculated reactions, lowest barriers found (electronic energies, gas phase; products apart; ±3 kJ/mol)

reaction, reaction energy, barrier (kJ/mol)
C[SiH](C)C(=S)C(C)(O)Br -> CC(=O)C(S)(Br)[SiH](C)C | -17 | 54
C[SiH](C)C(=S)C(C)(O)Br -> C[SiH](C)[C@]1(Br)S[C@]1(C)O | +15 | 102
C[SiH](C)C(=S)C(C)(O)Br -> Br.CC(=O)C(=S)[SiH](C)C | +59 | 145
C[SiH](C)C(=S)C(C)(O)Br -> Br.C=C(O)C(=S)[SiH](C)C | +72 | 168
C[SiH](C)C(=S)C(C)(O)Br -> CC(Br)=C=S.C[SiH](C)O | +13 | 232
C[SiH](C)C(=S)C(C)(O)Br -> C=C(Br)C(=S)[SiH](C)C.O | +95 | 343